Lowest calculated barriers found (gas phase, no zero-point energy; relative to separate molecules; products apart, ions in contact; closed-shell steps only)

reactant: N=C1C=NC=N1.ON(Cl)CS
product: ON(Cl)C[S-].[NH2+]=C1C=NC=N1
reaction energy: +33 ± 9 kJ/mol
barrier: 110 ± 9 kJ/mol

reactant: N=C1C=NC=N1.ON(Cl)CS
product: N=C1C=NC=[NH+]1.ON(Cl)C[S-]
reaction energy: +87 ± 9 kJ/mol
barrier: 127 ± 9 kJ/mol

reactant: N=C1C=NC=N1.ON(Cl)CS
product: N=C1NC=NC1SCN(O)Cl
reaction energy: -112 ± 3 kJ/mol
barrier: 142 ± 3 kJ/mol

reactant: N=C1C=NC=N1.ON(Cl)CS
product: N=C1CN=CN1SCN(O)Cl
reaction energy: -75 ± 3 kJ/mol
barrier: 191 ± 9 kJ/mol

---

reactant: CC(=O)C1(N)C=CCC1=C=O
product: C=C(O)[C@@]12C=CC[C@@H]1C(=O)N2
reaction energy: -32 ± 3 kJ/mol
barrier: 238 ± 3 kJ/mol

reactant: CC(=O)C1(N)C=CCC1=C=O
product: CC(=O)C1(N)C=CC=C1.[C-]#[O+]
reaction energy: -2 ± 3 kJ/mol
barrier: 305 ± 3 kJ/mol

reactant: CC(=O)C1(N)C=CCC1=C=O
product: CC(=O)[C@@]12N[C@@H]1CCC2=C=O
reaction energy: +34 ± 3 kJ/mol
barrier: 336 ± 3 kJ/mol

---

reactant: C/C=C/C(C#CN)NC
product: C/C=C/C(C#C[NH-])[NH2+]C
reaction energy: +141 ± 3 kJ/mol
barrier: 196 ± 3 kJ/mol

reactant: C/C=C/C(C#CN)NC
product: C/C=C/C(=C\[C]N)NC
reaction energy: -11 ± 3 kJ/mol
barrier: 221 ± 3 kJ/mol

reactant: C/C=C/C(C#CN)NC
product: C/C=C/C(C=C=N)NC
reaction energy: -54 ± 3 kJ/mol
barrier: 321 ± 3 kJ/mol

---

reactant: CN1OC=C=NC1(C)N
product: C/N=C(/C)N.N#CC=O
reaction energy: -286 ± 3 kJ/mol
barrier: 25 ± 3 kJ/mol

reactant: CN1OC=C=NC1(C)N
product: C#C[N-]C(C)(N)[N+](C)=O
reaction energy: +43 ± 3 kJ/mol
barrier: 57 ± 3 kJ/mol